Computed reactant, transition state and product (gas phase, no zero-point energy; ±1.1 kcal/mol)

NCc1ccnc(-c2ccc(F)cc2)n1 → C=N.Fc1ccc(-c2ncccn2)cc1

Start (Å)
C 1.03 -2.76 -0.46
C -0.19 -2.62 -1.10
N -0.87 -1.48 -1.11
C -0.31 -0.45 -0.46
N 0.85 -0.48 0.19
C 1.52 -1.64 0.20
C -1.05 0.84 -0.46
C -2.32 0.92 -1.04
C -3.02 2.12 -1.04
C -2.43 3.23 -0.46
F -3.10 4.39 -0.47
C -1.17 3.18 0.11
C -0.48 1.98 0.11
C 2.84 -1.65 0.94
N 2.82 -1.00 2.24
H 1.56 -3.70 -0.45
H -0.64 -3.45 -1.63
H -2.75 0.03 -1.48
H -4.00 2.20 -1.47
H -0.75 4.08 0.54
H 0.50 1.91 0.55
H 3.58 -1.14 0.32
H 3.18 -2.67 1.06
H 2.40 -0.08 2.14
H 2.21 -1.51 2.87

Saddle point (Å), 111.0 kcal/mol above the start
C 0.57 -2.80 0.35
C -0.65 -2.69 -0.30
N -1.19 -1.51 -0.59
C -0.51 -0.41 -0.23
N 0.66 -0.42 0.43
C 1.19 -1.61 0.70
C -1.09 0.90 -0.59
C -2.30 0.97 -1.26
C -2.85 2.20 -1.61
C -2.15 3.35 -1.28
F -2.67 4.54 -1.62
C -0.94 3.31 -0.61
C -0.41 2.08 -0.26
C 3.13 -1.35 1.27
N 3.44 -2.06 2.41
H 1.01 -3.76 0.57
H -1.22 -3.56 -0.59
H -2.82 0.06 -1.51
H -3.79 2.28 -2.14
H -0.44 4.24 -0.36
H 0.53 2.02 0.26
H 3.02 -0.26 1.25
H 3.48 -1.78 0.34
H 3.25 -1.47 3.22
H 2.17 -2.00 1.80

Product (Å), 21.7 kcal/mol from the start
C 0.11 -3.14 0.66
C -1.02 -3.00 -0.13
N -1.42 -1.81 -0.59
C -0.67 -0.76 -0.27
N 0.44 -0.79 0.48
C 0.82 -1.98 0.94
C -1.10 0.56 -0.79
C -2.23 0.66 -1.61
C -2.64 1.89 -2.10
C -1.91 3.02 -1.76
F -2.30 4.21 -2.23
C -0.79 2.96 -0.94
C -0.39 1.72 -0.46
C 3.43 0.14 2.03
N 3.60 -1.00 2.57
H 0.42 -4.10 1.04
H -1.64 -3.85 -0.39
H -2.77 -0.24 -1.86
H -3.50 1.99 -2.74
H -0.26 3.86 -0.70
H 0.47 1.64 0.18
H 4.07 1.00 2.23
H 2.61 0.27 1.33
H 4.39 -0.99 3.21
H 1.72 -2.00 1.55

Bond lengths, start to saddle to product (Å; atoms in order): C6–C14 1.51, 2.05, 3.54; N15–H25 1.01, 1.41, 2.36; C6–H25 2.76, 1.53, 1.08